Calculated reactions, lowest barriers found (gas phase, no zero-point energy; relative to the pair in contact; products in contact; closed-shell steps only)

reactant: C=[N+]([O-])[O-].O=C=Cc1ccccc1
product: O=NCO.[O-]C#Cc1ccccc1
barrier: 263 ± 9 kJ/mol
reaction energy: -67 ± 4 kJ/mol